Lowest calculated barriers found (electronic energies, gas phase; products apart; closed-shell steps only)

C[C@H]1C(O)=C(F)CCB[Si@H]1O

| product | barrier (eV) | reaction energy (eV) | kind |
|---|---|---|---|
| C[C@H]1C(=O)[C@H](F)CCB[Si@H]1O | 1.98 ± 0.03 | -0.56 ± 0.03 |  |
| C[C@H]1[C@@H](O)[C@@]2(F)CCB[Si@@]12O | 3.13 ± 0.03 | 0.26 ± 0.03 |  |
| C[C@H]1C(O)=C=CCB[Si@H]1O.F | 3.40 ± 0.03 | 1.45 ± 0.03 | loss of hydrogen fluoride |


C[C@H]1C2=CC[C@@H]1O2

| product | barrier (eV) | reaction energy (eV) | kind |
|---|---|---|---|
| C[C@H]1[C@@H]2[C]O[C@H]1C2 | 0.56 ± 0.01 | -1.15 ± 0.01 | [1,2] shift of a group |


CC/C=C\CCCl

| product | barrier (eV) | reaction energy (eV) | kind |
|---|---|---|---|
| C=C/C=C\CC.Cl | 2.56 ± 0.02 | 0.65 ± 0.02 | loss of hydrogen chloride |
| C=CC(CC)CCl | 3.22 ± 0.09 | 0.01 ± 0.02 | [1,3] shift of a group |
| C=C/C=C\C.CCl | 3.37 ± 0.09 | 0.91 ± 0.02 | loss of chloromethane |
| C=CCC.C=CCl | 3.46 ± 0.02 | 1.14 ± 0.02 |  |
| C.C=C/C=C\CCl | 3.50 ± 0.09 | 0.79 ± 0.02 | loss of methane |


C=C=CN

| product | barrier (eV) | reaction energy (eV) | kind |
|---|---|---|---|
| C=CC=N | 2.29 ± 0.01 | -0.79 ± 0.01 | [1,3] hydrogen shift |
| C=C[C]N | 2.32 ± 0.01 | 0.70 ± 0.01 | [1,2] hydrogen shift |
| [C-]1=C[NH2+]C1 | 2.89 ± 0.01 | 2.68 ± 0.01 | ring closure (ring of 4) |
| C#CC=N.[H][H] | 3.31 ± 0.01 | 1.46 ± 0.01 | loss of hydrogen |
| C#CCN | 3.59 ± 0.01 | 0.12 ± 0.01 | [1,3] hydrogen shift |